Partners for C1CO1: lowest calculated barriers found (gas phase, electronic energies; relative to separate molecules; closed-shell steps only; from a machine-learned potential)

phosphoric acid: OP1(O)(O)OCCO1, barrier 46.3 ± 0.6 kcal/mol, ΔE -23.0 ± 0.6 kcal/mol
vinyl alcohol: O=CCCCO, barrier 45.1 ± 0.3 kcal/mol, ΔE -46.7 ± 0.2 kcal/mol
methanethiol: CSCCO, barrier 49.5 ± 0.4 kcal/mol, ΔE -37.8 ± 0.3 kcal/mol
nitrone: CN1COCCO1, barrier 48.9 ± 0.5 kcal/mol, ΔE -39.7 ± 0.5 kcal/mol
performic acid: OOC1OCCO1, barrier 51.5 ± 0.3 kcal/mol, ΔE -25.2 ± 0.3 kcal/mol